Computed activation energies (gas phase, electronic energies; relative to separate molecules; closed-shell steps only; machine-learned potential)

product, barrier (kcal/mol)

Start: C=CO/N=C/Cl.CC1(Cl)C=C1N
C[C@@H](O/N=C/Cl)[C@@H]1C(=N)[C@@]1(C)Cl	41 ± 1  (addition)

---

Start: CCC(S)NC#CNC
CC[C@@H]1N[C][C@H](NC)S1	20 ± 1
CC[C@@H]1N[C][C@@H](NC)S1	21 ± 1
CCC([S-])[NH2+]C#CNC	39 ± 1  ([1,3] hydrogen shift)
CC/C=N\C#CNC.S	44 ± 1  (loss of hydrogen sulfide)
CCC(S)N[C]/C=N\C	68 ± 1  ([1,2] hydrogen shift)

---

Start: CON(C)C(C)O[SiH2]C
C/N=C(/C)O[SiH2]C.CO	61 ± 1  (loss of methanol)
C=NC(C)O[SiH2]C.CO	61 ± 1  (loss of methanol)
COC(O[SiH2]C)N(C)C	85 ± 1

---

Start: CCC(Br)/C=N/O
Br.C/C=C/C=N/O	51 ± 1  (loss of hydrogen bromide)
Br.CC/C=C/N=O	52 ± 2  (loss of hydrogen bromide)
Br.C/C=C\C=N\O	53 ± 1  (loss of hydrogen bromide)
Br.CC/C=C\N=O	54 ± 2  (loss of hydrogen bromide)
CCC(Br)/C=[NH+]/[O-]	58 ± 1  ([1,2] hydrogen shift)
CCC(Br)C#N.O	64 ± 1  (loss of water)
CCC(Br)CN=O	77 ± 1  ([1,3] hydrogen shift)

---

Start: CO[C@@H]([C@H](C)O)N(C)C
C/C=C(\OC)N(C)C.O	78 ± 1  (loss of water)
CN[C@@H](OC)[C@H](C)OC	83 ± 1
CC=O.COCN(C)C	94 ± 1  (loss of acetaldehyde)

---

Start: C=C1C(=O)OC=C1C
C=C1C(=O)C1(C)C=O	63 ± 1  ([1,3] shift of a group)
C/C(C=O)=C1\CC1=O	65 ± 1  ([1,5] shift of a group)
C=C(C=O)C(C)=C=O	77 ± 2

---

Start: NC1C[SiH2]C1.O=c1[nH]sn(S)[nH]o1
CC(N)C[SiH2]n1oc(=O)[nH]sn1S	47 ± 1

---

Start: CCC1CN(C)/C1=N\C
C=C.CNC1=CCN1C	68 ± 1  (loss of ethylene)
C=NC.CCC=C=NC	79 ± 1  (retro-[2+2] cycloaddition)
C.C=NC1=NCC1CC	81 ± 1  (loss of methane)
CCC1=C(NC)N(C)C1	84 ± 1  ([1,3] hydrogen shift)

---

Start: CC=C=CSCCCBr
C/C=C\C=S.C=CCBr	46 ± 1
C#CCC.S=CCCBr	48 ± 1

---

Start: C/C(=N/N)C(=O)C(=O)O
C/C(N=N)=C(/O)C(=O)O	10 ± 1  ([1,5] hydrogen shift)
CC1=NNC(O)(O)C1=O	41 ± 1
C/C(=N/N)C(=O)O.[C-]#[O+]	58 ± 1  (loss of carbon monoxide)

---

Start: BNC(O)(OC)PC
BNC(=O)PC.CO	40 ± 1  (loss of methanol)
B/N=C(/O)PC.CO	53 ± 1  (loss of methanol)
B=N.COC(=O)PC.[H][H]	54 ± 1
B/N=C(/OC)PC.O	55 ± 1  (loss of water)
BN/C(O)=P\C.CO	57 ± 1  (loss of methanol)
BN/C(OC)=P\C.O	60 ± 1  (loss of water)

---

Start: C=C/N=N/C
CN1CC=N1	41 ± 1  (ring closure (ring of 4))
C=N/N=C\C	62 ± 2  ([1,5] hydrogen shift)
C=C[N-][NH+]=C	64 ± 1  ([1,2] hydrogen shift)
C=CNN=C	66 ± 1  ([1,3] hydrogen shift)
C=C=NNC	67 ± 1  ([1,3] hydrogen shift)